Lowest calculated barriers found (electronic energies, gas phase; products apart; closed-shell steps only; machine-learned potential, ±0.8 kcal/mol)

reaction, barrier, reaction energy (kcal/mol)
CC(=O)CCC(N)(C#N)C(=O)O>>CC(=O)CCC(N)=C=N.O=C=O,45.9,+19.1
CC(=O)CCC(N)(C#N)C(=O)O>>C/C(O)=C/CC(N)(C#N)C(=O)O,71.2,+11.2
CC(=O)CCC(N)(C#N)C(=O)O>>CC(=O)CCC(=N)C#N.O.[C-]#[O+],77.6,+29.1
CC(=O)CCC(N)(C#N)C(=O)O>>CC(=O)CCC(N)C#N.O=C=O,83.6,-7.3
CN(C)CC(N)(C#N)C(F)F>>CN(C)CC([NH3+])(C#N)[C-](F)F,75.4,+64.9
CN(C)CC(N)(C#N)C(F)F>>CN(C)/C=C(\C#N)C(F)F.N,79.7,+4.8
CN(C)CC(N)(C#N)C(F)F>>CN(C)C.N#CC(=N)C(F)F,97.2,+25.5